Calculated relative energies of isomers, kcal/mol (gas phase, no zero-point energy; best shapes found; ±0.7 kcal/mol)

CCC(O)C(=O)CF  0.0
CC/C(O)=C(\O)CF  9.7
O[C@@H]1CC[C@]1(O)CF  12.4
CCC(O)/C(O)=C\F  13.3
CC[C@@H]1O[C@@]1(O)CF  17.7

---

CB1O[C@@H](N)O[C@@H]1N  0.0
CB(C=N)OC(N)O  10.1
CB(OC=N)C(N)O  10.8

---

N#C/C=C1\CCOC1F  0.0
N#C/C=C(/C=O)CCF  4.2
C=C/C(=C\C#N)C(O)F  7.2
N#CC/C(=C\F)CC=O  7.7
N#C[C@@H]1[C@@H]2OCC[C@]12F  21.7
N=C=CC1=CCOC1F  23.4
N=C=C=C1CCOC1F  38.8

---

CC(=O)OCC(=O)C(O)Br  0.0
CC(=O)OC/C(O)=C(\O)Br  8.2
CC(=O)O/C=C(/O)C(O)Br  13.4
C=C1OC[C@@](O)([C@H](O)Br)O1  21.7
C=C(O)OCC(=O)C(O)Br  28.4

---

C[C@@]12CCN1CO[C@@](C)(Br)C2  0.0
C=C1CCNCOC(C)(Br)C1  1.2
C=C(Br)OCN1CCC1(C)C  26.8

---

CC(=O)C(O)c1cccs1  0.0
C/C(O)=C(\O)c1cccs1  9.1
C[C@@]1(O)O[C@@H]1c1cccs1  16.9
CC(=O)[C@@H]1O[C@]12CC=CS2  33.2
CC([O-])/C(O)=C1\C=CC=[S+]1  56.5

---

C/C=C(/C)N1C=CCC1=O  0.0
C/C=C(/C)n1cccc1O  8.4
C=C[C@@]1(C)[C@H]2CCC(=O)N21  21.4
C\C=C(C)/N=C/C=C\C=O  28.4
C/C=C(/C)[N+]1=CCC=C1[O-]  31.1

---

N#Cc1ccc(CC(=O)CO)cc1  0.0
N#CC1=CC/C(=C\C(=O)CO)C=C1  25.3
N#CC1=CCC2(C=C1)CC(=O)CO2  25.6
N#CC1=C[C@@H]2OCC(=O)C[C@H]2C=C1  27.2

---

C[SiH]1NC(=O)C(=C=O)S1  0.0
C[SiH](N=C=O)SC=C=O  2.1
C[SiH]1N=C(O)C(=C=O)S1  9.9
C[si]1nc(O)c(C=O)s1  16.4
C/[Si](S)=N/C(O)=C=C=O  47.7
C[SiH]1N=C([O-])C(C=O)=[S+]1  49.5

---

O=C(CB(O)O)C(O)c1ccccc1  0.0
O=CC1(C(=O)CB(O)O)C=CC=CC1  26.2
OB(O)/C=C1\O[C@@H]2C=CC=C[C@H]2[C@@H]1O  37.0